Isomers, calculated energies in kJ/mol (gas phase, electronic energies; best shapes found; ±3 kJ/mol)

N[C@@H](O)[C@@]1(N)C[C@H](F)OC1=O  0
N[C@@H](O)[C@](N)(C=O)CC(=O)F  35
N[C@H]1OC(=O)[C@]1(N)C[C@@H](O)F  45